[R]C=CC#N with methanol (addition): calculated barriers against R (gas phase, electronic energies; relative to separate molecules; lowest routes found; ±0.6 kcal/mol)

R = hydroxymethyl: CO.N#C/C=C\CO → COC(CO)CC#N

barrier, kcal/mol
CO.N#C/C=C\CO → COC(CO)CC#N: 43
CO.N#C/C=C\C1CCC1 → COC(CC#N)C1CCC1: 45
C=CC#N.CO → COCCC#N: 45
CO.N#C/C=C\C#N → COC(C#N)CC#N: 48
CO.N#C/C=C\B(O)O → COC(CC#N)B(O)O: 54